Addition, calculated reaction energy and barrier (gas phase, no zero-point energy; relative to separate molecules; closed-shell steps only; ±0.8 kcal/mol)

reaction energy, barrier in kcal/mol
CS(=O)(=O)OCc1ccco1.S | CS(=O)(O)(S)OCc1ccco1 | 42.5 | 42.9
BO.COS(C)(=O)=O | CO[SH](C)(=O)OBO | 5.0 | 40.5
C=P.CS(=O)(=O)OC[SiH3] | C=S(=O)(OC[SiH3])OPC | 13.2 | 41.4
C=CC=C.CS(=O)(=O)OCO | C=CC(C)OS(=C)(=O)OCO | 36.3 | 66.4
BrCC1C=NO1.C=NC1C=N1 | BrCC1=CN(CNC2C=N2)O1 | -10.8 | 32.4
C=C/C=C/S.O=C1CC2CN12 | C[C@@H](/C=C/S)OC1=C[C@H]2CN12 | 14.2 | 48.4
C=C(O)C=S.CCC[SiH3] | CCC[SiH2]S/C=C(\C)O | -41.3 | 26.9
C=C=C1CC1S.CSC(=S)S | C=C(S[C@@H](S)SC)C1=C[C@@H]1S | -8.1 | 34.0
C=P.CS(=O)(=O)OCC(=O)O | C=S(=O)(OCC(=O)O)OPC | 13.9 | 40.5
CSC=C1CC1.PC1CO1 | CSCC1(PC2CO2)CC1 | -36.6 | 63.8